Lowest calculated barriers found (gas phase, no zero-point energy; products apart, ions in contact; closed-shell steps only)

**CCCN(C)[C@@]1(O)C[C@@H]1C**
* CC1CC1=O.CCCNC, energy change +27 ± 1 kcal/mol   barrier 40 ± 1 kcal/mol
* CCCN(C)C1=CC1C.O, energy change +36 ± 1 kcal/mol   barrier 63 ± 1 kcal/mol
* CCCN(C)C(=O)C(C)C, energy change -35 ± 1 kcal/mol   barrier 73 ± 1 kcal/mol
* C=C(C)C(O)N(C)CCC, energy change -5 ± 1 kcal/mol   barrier 76 ± 1 kcal/mol

**NC#CC[SiH3]**
* N[C]C1C[SiH2]1, energy change +21 ± 1 kcal/mol   barrier 57 ± 1 kcal/mol
* N/C=C1/C[SiH2]1, energy change -2 ± 1 kcal/mol   barrier 58 ± 1 kcal/mol
* N=C=C1C[SiH2]1.[H][H], energy change +34 ± 1 kcal/mol   barrier 60 ± 1 kcal/mol
* N[C]/C=C/[SiH3], energy change +16 ± 1 kcal/mol   barrier 69 ± 1 kcal/mol
* N=C=CC[SiH3], energy change -10 ± 1 kcal/mol   barrier 74 ± 1 kcal/mol
* N=C=C=C[SiH3].[H][H], energy change +39 ± 1 kcal/mol   barrier 90 ± 1 kcal/mol

**N#Cc1ccc(CC#CN)cc1**
* N#CC1=CCC2(C=C1)CC2=C=N, energy change +36 ± 1 kcal/mol   barrier 66 ± 1 kcal/mol
* N#Cc1ccc(CC=C=N)cc1, energy change -12 ± 1 kcal/mol   barrier 75 ± 1 kcal/mol

**CN[C@@H]1CCC[C@@](S)(CF)C1**
* CNC1C=C(CF)CCC1.S, energy change +21 ± 1 kcal/mol   barrier 71 ± 2 kcal/mol
* CNC1CCC=C(CF)C1.S, energy change +20 ± 1 kcal/mol   barrier 73 ± 1 kcal/mol
* CNC1CCC/C(=C\F)C1.S, energy change +20 ± 1 kcal/mol   barrier 74 ± 2 kcal/mol
* CCCC(CC(=S)CF)NC, energy change +21 ± 1 kcal/mol   barrier 82 ± 1 kcal/mol
* CN[C@H]1C[C@@]2(S)CC[C@@H]1C2.F, energy change +3 ± 1 kcal/mol   barrier 88 ± 1 kcal/mol
* CCCC(S)(CF)C/C=N/C, energy change +15 ± 1 kcal/mol   barrier 106 ± 1 kcal/mol

**C=C=C(F)/N=C\N**
* C=C/C(F)=N\C=N, energy change -19 ± 1 kcal/mol   barrier 19 ± 1 kcal/mol
* C=C=C=NC=N.F, energy change +23 ± 1 kcal/mol   barrier 32 ± 1 kcal/mol
* C=C1C(F)=NC1N, energy change -7 ± 1 kcal/mol   barrier 39 ± 1 kcal/mol

**OC1(S)COCSC1**
* O.S=C1COCSC1, energy change +15 ± 1 kcal/mol   barrier 38 ± 1 kcal/mol
* O=C1COCSC1.S, energy change +14 ± 1 kcal/mol   barrier 50 ± 1 kcal/mol
* OCC1(O)CSCS1, energy change -10 ± 1 kcal/mol   barrier 54 ± 1 kcal/mol
* O.SC1=CSCOC1, energy change +13 ± 1 kcal/mol   barrier 73 ± 1 kcal/mol
* [CH2-][SH+]COCC(=O)S, energy change +65 ± 1 kcal/mol   barrier 75 ± 1 kcal/mol
* O.SC1=COCSC1, energy change +11 ± 1 kcal/mol   barrier 78 ± 1 kcal/mol
* CSCOCC(=O)S, energy change +5 ± 1 kcal/mol   barrier 89 ± 1 kcal/mol
* COCSCC(O)=S, energy change +8 ± 1 kcal/mol   barrier 94 ± 1 kcal/mol

**C#CN(C)PN**
* C=C=NC.N=P, energy change +27 ± 1 kcal/mol   barrier 35 ± 1 kcal/mol
* C#C[N-]C.[NH2+]=P, energy change +60 ± 2 kcal/mol   barrier 62 ± 2 kcal/mol

**CC#CC(F)F**
* CC(F)=C=CF, energy change +8 ± 1 kcal/mol   barrier 66 ± 1 kcal/mol
* C=C=C=CF.F, energy change +29 ± 1 kcal/mol   barrier 75 ± 1 kcal/mol
* CC1=C(F)C1F, energy change +21 ± 1 kcal/mol   barrier 83 ± 1 kcal/mol
* C=C=C=C(F)F.[H][H], energy change +51 ± 1 kcal/mol   barrier 88 ± 1 kcal/mol

**CO/C(F)=N\C(C)=O**
* CO/C(C)=N\C(=O)F, energy change -8 ± 1 kcal/mol   barrier 52 ± 1 kcal/mol

**C=NCC#CSC**
* CSC1=CC=NC1, energy change -43 ± 1 kcal/mol   barrier 61 ± 1 kcal/mol
* C=N/C=C\[C]SC, energy change +22 ± 1 kcal/mol   barrier 62 ± 1 kcal/mol
* C=NCC(C)=C=S, energy change -14 ± 1 kcal/mol   barrier 66 ± 2 kcal/mol

**C[C@@]1(F)CC[C@@]12CN2N**
* [CH2-]/[N+](N)=C1\CCC1(C)F, energy change +19 ± 1 kcal/mol   barrier 45 ± 1 kcal/mol
* C=C1CCC(C)(F)N1N, energy change -40 ± 1 kcal/mol   barrier 56 ± 2 kcal/mol
* CC(F)(CCN)C1=NC1, energy change -16 ± 1 kcal/mol   barrier 84 ± 2 kcal/mol
* C=C(C)F.C=C1CN1N, energy change +32 ± 1 kcal/mol   barrier 85 ± 2 kcal/mol

**COC#CCF**
* C=C=C(F)OC, energy change -10 ± 1 kcal/mol   barrier 56 ± 1 kcal/mol
* C=[O+]/[C-]=C/CF, energy change +41 ± 1 kcal/mol   barrier 65 ± 1 kcal/mol
* COC=C=CF, energy change -8 ± 1 kcal/mol   barrier 79 ± 1 kcal/mol